Calculated barriers (electronic energies, gas phase; relative to separate molecules; closed-shell steps only)

reactant: C=C=C1N=C=CCO1
product: C=C=C=O.C=CC#N
barrier: 16.5 ± 0.6 kcal/mol

reactant: C=C=C1N=C=CCO1
product: C#CN=C=C=C.C=O
barrier: 41.3 ± 0.6 kcal/mol

reactant: C=C=C1N=C=CCO1
product: C=C=C=NC(=O)C=C
barrier: 82.5 ± 0.6 kcal/mol

reactant: C=C(S)O/C(F)=N/SN
product: C=C=S.NSNC(=O)F
barrier: 14.1 ± 0.6 kcal/mol

reactant: C=C(S)O/C(F)=N/SN
product: C#CS.NSNC(=O)F
barrier: 49.6 ± 0.6 kcal/mol

reactant: C=C(S)O/C(F)=N/SN
product: C=C=S.NS/N=C(/O)F
barrier: 49.6 ± 0.6 kcal/mol

reactant: C/C(F)=C\Br.CNC1CO1
product: CN[C@H]1CO[C@@](C)(F)[C@@H]1Br
barrier: 30.4 ± 0.7 kcal/mol

reactant: C=C1CC[C@H](N2C[C@@H]2N)[C@@H]1C
product: C=C1CC/C(=N\CCN)C1C
barrier: 54.8 ± 0.8 kcal/mol

reactant: C=C1CC[C@H](N2C[C@@H]2N)[C@@H]1C
product: C=C1CCC([NH+]2[CH-]C2N)C1C
barrier: 69.7 ± 0.8 kcal/mol

reactant: C=C1CC[C@H](N2C[C@@H]2N)[C@@H]1C
product: C[C@H]1[C@@]2(N3C[C@@H]3N)CC[C@@]12C
barrier: 82.7 ± 2.1 kcal/mol

reactant: C=CC#CC=O
product: C1=C=COCC=1
barrier: 56.8 ± 0.3 kcal/mol

reactant: C=CC#CC=O
product: CC=C=C=C=O
barrier: 60.7 ± 0.2 kcal/mol

reactant: C=CC#CC=O
product: C=C=C=C=CO
barrier: 67.7 ± 0.3 kcal/mol

reactant: C=CC#CC=O
product: C#CC=C.[C-]#[O+]
barrier: 72.8 ± 0.2 kcal/mol

reactant: C=CC#CC=O
product: OC=C=C1C=C1
barrier: 81.2 ± 0.4 kcal/mol

reactant: O=NC#CC(=S)OC1CO1
product: N#CC1=C(OC2CO2)S1=O
barrier: 41.2 ± 0.7 kcal/mol

reactant: O=NC#CC(=S)OC1CO1
product: O=NC#CC(=O)SC1CO1
barrier: 45.5 ± 0.7 kcal/mol

reactant: O=NC#CC(=S)OC1CO1
product: C=COSC(=O)C#CN=O
barrier: 47.6 ± 2.1 kcal/mol

reactant: O=NC#CC(=S)OC1CO1
product: O=C1CO1.O=NC=C=C=S
barrier: 55.7 ± 0.8 kcal/mol

reactant: O=NC#CC(=S)OC1CO1
product: CC(=O)OC(=S)C#CN=O
barrier: 56.7 ± 2.2 kcal/mol

reactant: C=C1CN=C1F.NOC1(Cl)CC1
product: FC1=NCC1CNOC1(Cl)CC1
barrier: 46.9 ± 0.8 kcal/mol

reactant: C=C1CN=C1F.NOC1(Cl)CC1
product: CC1(NOC2(Cl)CC2)CN=C1F
barrier: 77.1 ± 0.8 kcal/mol

reactant: C=C1CN=C1F.NOC1(Cl)CC1
product: NO[C@]1(Cl)C[C@@H]1CC1=C(F)NC1
barrier: 81.7 ± 0.8 kcal/mol

reactant: CC1=NOCO1.CC=C=CC=S
product: C/C=C1\C=CSC2(C)OCON12
barrier: 11.3 ± 0.8 kcal/mol

reactant: CC1=NOCO1.CC=C=CC=S
product: C/C=C(\C=C\[S-])[N+]1=C(C)OCO1
barrier: 21.5 ± 0.9 kcal/mol

reactant: C=Cc1nosc1=O.PC1C=CC1
product: O=C1SON2C1=CC[C@H]1C[C@H](P)[C@H]12
barrier: 19.9 ± 0.9 kcal/mol

reactant: C=Cc1nosc1=O.PC1C=CC1
product: C[C@H](c1nosc1=O)[C@@H]1C=C(P)C1
barrier: 29.7 ± 0.9 kcal/mol

reactant: C=Cc1nosc1=O.PC1C=CC1
product: C[C@H](c1nosc1=O)[C@H]1C=C(P)C1
barrier: 30.1 ± 0.9 kcal/mol

reactant: C=Cc1nosc1=O.PC1C=CC1
product: O=c1sonc1CC[C@H]1C=C[C@@H]1P
barrier: 31.0 ± 0.9 kcal/mol

reactant: C=Cc1nosc1=O.PC1C=CC1
product: C[C@H](c1nosc1=O)[C@@H]1C=C[C@H]1P
barrier: 32.4 ± 0.9 kcal/mol

reactant: C=Cc1nosc1=O.PC1C=CC1
product: C[C@H](c1nosc1=O)[C@@H]1C=C[C@@H]1P
barrier: 34.5 ± 0.9 kcal/mol

reactant: C=Cc1nosc1=O.PC1C=CC1
product: C[C@H](c1nosc1=O)[C@H]1C=C[C@H]1P
barrier: 38.4 ± 0.9 kcal/mol

reactant: C=Cc1nosc1=O.PC1C=CC1
product: C=CC1=NOS[C@]1(O)[C@@H]1C=C[C@H]1P
barrier: 41.1 ± 0.9 kcal/mol

reactant: C=Cc1nosc1=O.PC1C=CC1
product: C=C=C1C(=O)SON1[C@@H]1C[C@@H](P)C1
barrier: 49.2 ± 0.9 kcal/mol

reactant: C=Cc1nosc1=O.PC1C=CC1
product: O=c1sonc1CCPC1C=CC1
barrier: 66.0 ± 0.9 kcal/mol

reactant: BrC1CN=N1.CC1(Cl)CN=N1
product: CC1(Cl)CN(N2CC(Br)=N2)N1
barrier: 34.9 ± 0.8 kcal/mol

reactant: BrC1CN=N1.CC1(Cl)CN=N1
product: C[C@]1(Cl)CN(N2N=C[C@H]2Br)N1
barrier: 44.9 ± 0.8 kcal/mol

reactant: C[C@H]1N[Si@]1(C)Cl.PCC1C=C1
product: CCN[Si](C)(Cl)PCC1C=C1
barrier: 36.5 ± 0.8 kcal/mol

reactant: C=NN1CC1(O)C(S)=C=O
product: O=C1CNN2CC2(O)C1=S
barrier: 22.5 ± 0.8 kcal/mol

reactant: C=NN1CC1(O)C(S)=C=O
product: C=NNCC(=O)C(S)=C=O
barrier: 26.0 ± 0.7 kcal/mol

reactant: C=NN1CC1(O)C(S)=C=O
product: O=C=C1SCNN2CC12O
barrier: 40.2 ± 0.7 kcal/mol

reactant: C=NN1CC1(O)C(S)=C=O
product: C=NN1C[C@]1(O)[C@@H]1SC1=O
barrier: 42.0 ± 0.7 kcal/mol

reactant: C=NN1CC1(O)C(S)=C=O
product: C=NN1CC1=O.OC#CS
barrier: 64.5 ± 0.7 kcal/mol